Isomers by computed energy, kcal/mol (gas phase, electronic energies; best shapes found; ±0.6 kcal/mol)

CCC(F)(C#N)N(C)N  0
CCC1(F)C(=N)NN1C  12
CCC1(F)C(=N)CN1N  15
CN(N)C1(F)[C]NCC1  33